Calculated reaction energies (electronic energies, gas phase; reactants and products apart; closed-shell steps only; machine-learned potential)

CCC1=CCC1=O

| product | reaction energy (eV) | kind |
|---|---|---|
| C/C=C1/[C@@H]2C[C@]12O | 1.94 ± 0.01 |  |
| O=C1CCC12CC2 | 0.25 ± 0.01 |  |
| CC[C@@]12C=C[C@@H]1O2 | 2.01 ± 0.01 |  |
| CCC1=CC=C1O | 2.13 ± 0.01 | [1,3] hydrogen shift |

COC1(C)CCC1=N

| product | reaction energy (eV) | kind |
|---|---|---|
| C=C(C)OC.C=C=N | 1.05 ± 0.02 | retro-[2+2] cycloaddition |
| COC(C)CCC#N | -0.94 ± 0.02 |  |
| CCC(C)(C#N)OC | -0.85 ± 0.02 |  |
| COC1(C)CC=C1N | 0.17 ± 0.02 | [1,3] hydrogen shift |

CCC1=CCCCN1

| product | reaction energy (eV) | kind |
|---|---|---|
| C/C=C1/[CH-]CCC[NH2+]1 | 2.82 ± 0.02 | [1,3] hydrogen shift |
| C=CNC(C=C)CC | 1.02 ± 0.02 |  |
| CC/C=C/CCC=N | 0.70 ± 0.02 |  |
| C=N/C(=C\CC)CC | 0.86 ± 0.02 |  |

C=C1CC1SC.OC1NCON1

| product | reaction energy (eV) | kind |
|---|---|---|
| CS[C@@H]1C[C@@]1(C)N1CON[C@H]1O | -1.32 ± 0.04 | addition |
| CS[C@@H]1C[C@@]1(C)N1OCN[C@@H]1O | -1.50 ± 0.04 | addition |

C=CC(Cl)=C=O.C[SiH2]C1CO1

| product | reaction energy (eV) | kind |
|---|---|---|
| C=C/C(Cl)=C/O[Si@@H](C)[C@H]1CO1 | -2.41 ± 0.03 | addition |
| C[Si@@H](C/C=C(/Cl)C=O)[C@@H]1CO1 | -1.69 ± 0.03 | addition |
| C/C=C(/Cl)C(=O)[Si@@H](C)[C@H]1CO1 | -1.50 ± 0.03 | addition |
| C[SiH2]C1(C/C=C(/Cl)C=O)CO1 | -1.34 ± 0.03 | addition |
| C/C=C(/Cl)C(=O)C1([SiH2]C)CO1 | -1.50 ± 0.03 | addition |

CN[C@@H](O)[C@@H](OC)C(N)N

| product | reaction energy (eV) | kind |
|---|---|---|
| CN.COC(C=O)C(N)N | 0.72 ± 0.03 | loss of methylamine |
| C/N=C/C(OC)C(N)N.O | 0.47 ± 0.03 | loss of water |
| CN[C@@H](O)[C@H](C=N)OC.N | 0.65 ± 0.03 | loss of ammonia |
| CN[C@H](C(N)N)[C@@H](O)OC | -0.30 ± 0.03 |  |

CC(Cl)C1=CNO1.N=N/C=N\O

| product | reaction energy (eV) | kind |
|---|---|---|
| C[C@@H](Cl)[C@]1(NN/C=N\O)C=NO1 | -1.70 ± 0.04 | addition |

C[C@@]12C[C@]1(CO)O2

| product | reaction energy (eV) | kind |
|---|---|---|
| C=C(CO)C(C)=O | -2.44 ± 0.01 |  |
| C=C(C)C(=O)CO | -2.47 ± 0.01 |  |